Loss of carbon dioxide, calculated (gas phase, electronic energies; closed-shell steps only)

barrier in kJ/mol
C/C(=N/C(=O)O)C(C)C>>CC(=N)C(C)C.O=C=O  140 ± 3
C=C(O)C(SCC)C(=O)O>>CCS/C=C(\C)O.O=C=O  157 ± 3
CC(Cl)(CF)OC(=O)O>>CC(O)(Cl)CF.O=C=O  171 ± 3
COC1(C(=O)O)CO1>>COC1CO1.O=C=O  322 ± 1
CC1=COC(=O)OS1>>C[C-]1C2O[S+]12.O=C=O  324 ± 3
CC(OC=S)C(=O)O>>CCOC=S.O=C=O  325 ± 2